Calculated reactions (gas phase, no zero-point energy; relative to separate molecules; closed-shell steps only; from a machine-learned potential)

Reactant: C[C@]1(C#N)NCOC[C@@H]1C=O
Product: C=N[C@](C)(C#N)[C@@H](C=O)CO
Barrier: 67.8 ± 0.8 kcal/mol

Reactant: OCO[C@H]1[C@H]2CN12
Product: C=C/N=C/OCO
Barrier: 36.7 ± 0.5 kcal/mol

Reactant: OCO[C@H]1[C@H]2CN12
Product: C=O.O[C@H]1[C@H]2CN12
Barrier: 50.3 ± 0.5 kcal/mol

Reactant: OCO[C@H]1[C@H]2CN12
Product: OCOC1[C-]2C[NH+]21
Barrier: 59.7 ± 0.5 kcal/mol

Reactant: CO/C(O)=C(\C)CCCO
Product: CC(=C=O)CCCO.CO
Barrier: 48.3 ± 0.4 kcal/mol

Reactant: CO/C(O)=C(\C)CCCO
Product: C=C(C)C(=O)OC.CCO
Barrier: 63.9 ± 0.4 kcal/mol

Reactant: CC(C)CS[C@H]1O[C@]1(C)Br
Product: CC(=O)C(Br)SCC(C)C
Barrier: 27.1 ± 0.7 kcal/mol

Reactant: CC(C)CS[C@H]1O[C@]1(C)Br
Product: CC(C)CS[C]C(C)(O)Br
Barrier: 53.3 ± 0.7 kcal/mol

Reactant: CC(C)CS[C@H]1O[C@]1(C)Br
Product: C=C(Br)C(O)SCC(C)C
Barrier: 64.2 ± 0.7 kcal/mol

Reactant: O=C1CC(F)C(=O)N1
Product: O=C1N=C(O)CC1F
Barrier: 53.9 ± 0.6 kcal/mol

Reactant: O=C1CC(F)C(=O)N1
Product: O=C1CC(F)C(O)=N1
Barrier: 55.5 ± 0.6 kcal/mol

Reactant: O=C1CC(F)C(=O)N1
Product: F.O=C1C=CC(=O)N1
Barrier: 61.9 ± 0.6 kcal/mol

Reactant: O=C1CC(F)C(=O)N1
Product: O=C1NC(O)=CC1F
Barrier: 78.0 ± 0.6 kcal/mol

Reactant: O=C1CC(F)C(=O)N1
Product: NC(=O)C(F)C=C=O
Barrier: 83.3 ± 0.6 kcal/mol

Reactant: O=C1CC(F)C(=O)N1
Product: O=C1CC(F)=C(O)N1
Barrier: 85.6 ± 0.6 kcal/mol

Reactant: O=C1CC(F)C(=O)N1
Product: N=C1CC(F)C(=O)O1
Barrier: 87.0 ± 0.6 kcal/mol

Reactant: O=C1CC(F)C(=O)N1
Product: N=C(O)C(F)C=C=O
Barrier: 87.4 ± 0.6 kcal/mol

Reactant: O=C1CC(F)C(=O)N1
Product: NC(=O)CC(F)=C=O
Barrier: 90.1 ± 0.6 kcal/mol

Reactant: O=C1CC(F)C(=O)N1
Product: CC(F)C(=O)N=C=O
Barrier: 110.0 ± 0.6 kcal/mol

Reactant: O=C1CC(F)C(=O)N1
Product: O=C=NC(=O)CCF
Barrier: 112.2 ± 0.6 kcal/mol

Reactant: CC1=C2NC12.CCC#CNC
Product: CCC=C=NC.[C-]#[N+]/C=C/C
Barrier: 46.0 ± 0.8 kcal/mol

Reactant: C[C@](O)(F)[C@]1(F)CO1
Product: CC(=O)C1(F)CO1.F
Barrier: 46.6 ± 0.6 kcal/mol

Reactant: C[C@](O)(F)[C@]1(F)CO1
Product: C=C(O)C1(F)CO1.F
Barrier: 59.5 ± 0.6 kcal/mol

Reactant: C[C@](O)(F)[C@]1(F)CO1
Product: CC(O)(F)C(=O)CF
Barrier: 63.1 ± 0.6 kcal/mol

Reactant: C[C@](O)(F)[C@]1(F)CO1
Product: C=C(F)C1(F)CO1.O
Barrier: 82.8 ± 0.6 kcal/mol

Reactant: C=C1CC(N)=C(CC)C1=C
Product: C=C1C(CC)=C(N)[C@H]2C[C@@H]12
Barrier: 71.3 ± 2.1 kcal/mol

Reactant: C=C(C)C/C=C\P
Product: CC1CC=CPC1
Barrier: 51.1 ± 2.1 kcal/mol

Reactant: C=C(C)C/C=C\P
Product: C=C(C)/C=C\C=P.[H][H]
Barrier: 54.1 ± 0.5 kcal/mol

Reactant: C=C(C)C/C=C\P
Product: C=C1CCC=[PH2]C1
Barrier: 64.9 ± 2.1 kcal/mol

Reactant: CC(C)(C)C[Cl+][Al-]([Cl])([Cl])[Cl]
Product: CCC(C)(C)[Cl+][Al-]([Cl])([Cl])[Cl]
Barrier: 29.5 ± 0.8 kcal/mol

Reactant: CS[C@]1(O)C=CC[C@@H]1C
Product: CC1CC=CC1=O.CS
Barrier: 40.7 ± 0.6 kcal/mol

Reactant: CS[C@]1(O)C=CC[C@@H]1C
Product: CSC1=C(C)CC=C1.O
Barrier: 61.1 ± 0.6 kcal/mol

Reactant: CS[C@]1(O)C=CC[C@@H]1C
Product: CS[C@]12O[C@H]1CC[C@@H]2C
Barrier: 73.4 ± 0.6 kcal/mol

Reactant: O=C/C=C/O.O=C=NN=S
Product: O=CC(C=O)C(=O)NN=S
Barrier: 14.4 ± 0.7 kcal/mol

Reactant: O=C/C=C/O.O=C=NN=S
Product: O=C[C@H]1C(=O)N=NS[C@@H]1O
Barrier: 15.7 ± 0.8 kcal/mol

Reactant: O=C/C=C/O.O=C=NN=S
Product: O=C/C=C/OC(=O)/N=N\S
Barrier: 16.3 ± 0.7 kcal/mol

Reactant: O=C/C=C/O.O=C=NN=S
Product: O=C/C=C/OC(=O)NN=S
Barrier: 28.6 ± 0.7 kcal/mol